Computed barriers and reaction energies (electronic energies, gas phase; reactants and products apart; closed-shell steps only; machine-learned potential)

reactant: C(=[CH2:3])[OH:4].COCO[C:1](C)=[O:2]
product: COCO[C:1](C)([OH:2])[CH2:3]C=[O:4]
bonds: broken O4–H5; formed C1–C3, O2–H5
barrier: 27.9 ± 0.4 kcal/mol
reaction energy: -5.5 ± 0.4 kcal/mol

reactant: C=C[OH:3].COC[O:1][C:2](C)=O
product: C=C[O:3][C:2](C)=O.COC[OH:1]
bonds: broken O1–C2, O3–H4; formed O1–H4, C2–O3
barrier: 45.7 ± 0.4 kcal/mol
reaction energy: 0.9 ± 0.4 kcal/mol


reactant: C1CS[C:2](=[S:1])N1.NC1N[NH:4]C1=[CH2:3]
product: N[C@H]1N[N:4]=C1[CH2:3][C@@:2]1([SH:1])NCCS1
bonds: broken N4–H5; formed S1–H5, C2–C3
barrier: 24.7 ± 0.9 kcal/mol
reaction energy: -11.4 ± 0.8 kcal/mol

reactant: C1CS[C:2](=[S:1])N1.NC1N[NH:4]C1=[CH2:3]
product: N[C@H]1N[N:4]=C1[CH2:3][S:1][C@@H:2]1NCCS1
bonds: broken N4–H5; formed S1–C3, C2–H5
barrier: 37.4 ± 0.8 kcal/mol
reaction energy: -6.1 ± 0.8 kcal/mol


reactant: C=C[CH:2]=[CH2:3].CO[CH2:1]C1CO1
product: C=C[C@H:2]([C@H:1](OC)[C@H]1CO1)[CH3:3]
bonds: broken C1–H4; formed C1–C2, H4–C3
barrier: 52.0 ± 2.0 kcal/mol
reaction energy: -23.1 ± 0.4 kcal/mol

reactant: C=C[CH:4]=[CH2:3].COCC1[CH2:1][O:2]1
product: C=C[C@H:4]1[O:2][C@@H](COC)[CH2:1][CH2:3]1
bonds: broken C1–O2; formed C1–C3, O2–C4
barrier: 58.1 ± 2.0 kcal/mol
reaction energy: -44.6 ± 0.4 kcal/mol

reactant: C(C=[CH2:3])=[CH2:2].COCC1O[CH2:1]1
product: COC[C@@H]1O[C@@H:1]1[CH2:2]/C=C\[CH3:3]
bonds: broken C1–H4; formed C1–C2, H4–C3
barrier: 59.2 ± 2.0 kcal/mol
reaction energy: -22.9 ± 0.4 kcal/mol

reactant: C=C[CH:3]=[CH2:2].COCC1O[CH2:1]1
product: C=C[C@H:3]([C@H:1]1O[C@H]1COC)[CH3:2]
bonds: broken C1–H4; formed C1–C3, H4–C2
barrier: 60.4 ± 2.0 kcal/mol
reaction energy: -22.3 ± 0.4 kcal/mol

reactant: C(C=[CH2:4])=[CH2:3].COC[CH:1]1C[O:2]1
product: COC[CH:1]1C[O:2][CH2:3]C=C[CH2:4]1
bonds: broken C1–O2; formed C1–C4, O2–C3
barrier: 64.8 ± 2.0 kcal/mol
reaction energy: -41.0 ± 0.4 kcal/mol


reactant: C[C:1](NCOC[SiH3:3])=[O:2]
product: C[CH:1]1NCOC[SiH2:3][O:2]1
bonds: broken Si3–H4; formed C1–H4, O2–Si3
barrier: 40.6 ± 0.6 kcal/mol
reaction energy: -21.5 ± 0.6 kcal/mol

reactant: CC([NH:1]COC[SiH3])=[O:2]
product: C/C(=[N:1]\COC[SiH3])[OH:2]
bonds: broken N1–H3; formed O2–H3
barrier: 48.2 ± 0.6 kcal/mol
reaction energy: 14.7 ± 0.6 kcal/mol

reactant: C[C:2](=O)[NH:1]COC[SiH3:3]
product: C1OC[SiH2:3][NH:1]1.C[CH:2]=O
bonds: broken N1–C2, Si3–H4; formed N1–Si3, C2–H4
barrier: 49.6 ± 0.6 kcal/mol
reaction energy: 8.7 ± 0.6 kcal/mol

reactant: CC(=O)NC[O:1][CH2:2][SiH3:3]
product: CC(=O)NC[O:1][SiH2:3][CH3:2]
bonds: broken O1–C2, Si3–H4; formed O1–Si3, C2–H4
barrier: 64.3 ± 0.6 kcal/mol
reaction energy: -44.7 ± 0.6 kcal/mol

reactant: [SiH3]COCNC([CH3:1])=[O:2]
product: [SiH3]COCNC(=[CH2:1])[OH:2]
bonds: broken C1–H3; formed O2–H3
barrier: 67.2 ± 0.6 kcal/mol
reaction energy: 25.3 ± 0.6 kcal/mol

reactant: O=[C:2]([NH:1]COC[SiH3])[CH3:3]
product: O=[C:2]=[N:1]COC[SiH3].[CH4:3]
bonds: broken N1–H4, C2–C3; formed C3–H4
barrier: 90.5 ± 0.6 kcal/mol
reaction energy: 18.0 ± 0.6 kcal/mol


reactant: C=C(C)SC(=[S:1])[N:2](N)[CH2:3][CH2:4]C
product: C=C(C)S/C([SH:1])=[N:2]\N.C[CH:4]=[CH2:3]
bonds: broken N2–C3, C4–H5; formed S1–H5
barrier: 55.4 ± 0.8 kcal/mol
reaction energy: 29.1 ± 0.8 kcal/mol

reactant: C=[C:1]([CH3:2])[S:3]C(N(N)CCC)=[S:4]
product: C=[C:1]=[CH2:2].CCCN(N)C(=[S:3])[SH:4]
bonds: broken C1–S3, C2–H5; formed S4–H5
barrier: 58.3 ± 0.8 kcal/mol
reaction energy: 36.5 ± 0.8 kcal/mol

reactant: CCCN(C(=S)S[C:2](C)=[CH2:1])[NH2:3]
product: CCCN1C(=S)S[CH:2](C)[CH2:1][NH:3]1
bonds: broken N3–H4; formed C1–N3, C2–H4
barrier: 70.6 ± 2.2 kcal/mol
reaction energy: -12.1 ± 0.8 kcal/mol

reactant: C=C(C)SC(=S)[N:1]([NH2:2])[CH2:3]CC
product: C=C(C)SC(=S)/[N:1]=[CH:3]\CC.[NH3:2]
bonds: broken N1–N2, C3–H4; formed N2–H4
barrier: 74.4 ± 0.8 kcal/mol
reaction energy: -1.7 ± 0.8 kcal/mol

reactant: C=C(C)SC(=S)[N:1]([NH2:2])[CH2:3]CC
product: C=C(C)SC(=S)/[N:1]=[CH:3]/CC.[NH3:2]
bonds: broken N1–N2, C3–H4; formed N2–H4
barrier: 81.8 ± 0.8 kcal/mol
reaction energy: -2.6 ± 0.8 kcal/mol


reactant: BC1=C[S:1][C:2](Cl)([CH3:3])C1=C
product: B/C(=C/[SH:1])C(=C)[C:2](Cl)=[CH2:3]
bonds: broken S1–C2, C3–H4; formed S1–H4
barrier: 56.2 ± 2.1 kcal/mol
reaction energy: 20.5 ± 0.6 kcal/mol

reactant: BC1=C[S:1][C:2](C)(Cl)C1=[CH2:3]
product: B/C(C=[S:1])=C1/[C:2](C)(Cl)[CH2:3]1
bonds: broken S1–C2; formed C2–C3
barrier: 60.5 ± 0.8 kcal/mol
reaction energy: 40.1 ± 0.7 kcal/mol


reactant: C1OC[PH:1]CS1.S=[C:2]1CN[S:3]1
product: S=[CH:2]CN[S:3][P:1]1COCSC1
bonds: broken P1–H4, C2–S3; formed P1–S3, H4–C2
barrier: 45.1 ± 2.1 kcal/mol
reaction energy: -26.1 ± 0.8 kcal/mol

reactant: C1OC[PH:1]CS1.S=[C:2]1SN[CH2:3]1
product: S=[C:2](SN[CH3:3])[P:1]1COCSC1
bonds: broken P1–H4, C2–C3; formed P1–C2, H4–C3
barrier: 63.2 ± 0.8 kcal/mol
reaction energy: -30.6 ± 0.8 kcal/mol


reactant: C[P:3](C(O)=[CH2:4])[CH2:2]C(O)=[CH2:1]
product: C/[P:3]=C(/O)[CH2:4][CH2:1]C(O)=[CH2:2]
bonds: broken C2–P3; formed C1–C4
barrier: 31.9 ± 0.6 kcal/mol
reaction energy: 5.0 ± 0.6 kcal/mol

reactant: C[P:3](C(O)=[CH2:4])[CH2:2]C(O)=[CH2:1]
product: C/[P:3]=C(\O)[CH2:4][CH2:1]C(O)=[CH2:2]
bonds: broken C2–P3; formed C1–C4
barrier: 35.0 ± 0.7 kcal/mol
reaction energy: 1.6 ± 0.6 kcal/mol

reactant: C=C(P(C)C[C:2](O)=[CH2:1])[OH:3]
product: C=C1P(C)C[C:2](O)([CH3:1])[O:3]1
bonds: broken O3–H4; formed C1–H4, C2–O3
barrier: 38.7 ± 0.6 kcal/mol
reaction energy: -16.5 ± 0.6 kcal/mol

reactant: CP(CC(=[CH2:1])[OH:2])[C:3](O)=[CH2:4]
product: CP1CC(=[O:2])[CH2:1][C:3]1(O)[CH3:4]
bonds: broken O2–H5; formed C1–C3, C4–H5
barrier: 41.1 ± 0.6 kcal/mol
reaction energy: -25.9 ± 0.6 kcal/mol

reactant: C=C(O)[P:3]([CH2:2]C(O)=[CH2:1])[CH3:4]
product: C=C(O)[P:3]=[CH2:4].OC([CH3:1])=[CH2:2]
bonds: broken C2–P3, C4–H5; formed C1–H5
barrier: 45.3 ± 0.6 kcal/mol
reaction energy: 27.3 ± 0.6 kcal/mol

reactant: C=C(C[P:2](C)C(O)=[CH2:3])[OH:1]
product: C=C1C[P:2](C)(=C(O)[CH3:3])[O:1]1
bonds: broken O1–H4; formed O1–P2, C3–H4
barrier: 50.8 ± 0.6 kcal/mol
reaction energy: 18.8 ± 0.6 kcal/mol